Addition, calculated barrier and reaction energy (gas phase, electronic energies; relative to separate molecules; closed-shell steps only; machine-learned potential)

(barrier, reaction energy; kJ/mol)
C=NCBr.C=P>>CPC/N=C/Br  74 ± 2  -122 ± 2
C#N.C/N=C/C(C)C>>CC(C)=CN(C)C=N  147 ± 2  -52 ± 2
C/C=C\OC=N.OC1C=NSS1>>C=C[C@@H](OC=N)[C@H]1NSS[C@@H]1O  151 ± 4  -63 ± 4
C/N=C/c1ccco1.O=CO>>CN/C=C1/OC=CC1C(=O)O  181 ± 3  -15 ± 3
C=C(C)/C=N\C.Cl>>C/N=C\C(C)CCl  184 ± 2  -69 ± 2
C/N=C\Br.O=CO>>C=NC(Br)C(O)O  188 ± 2  8 ± 2
C=C(F)PC.NC[C@@H]1O[C@H]1N>>CP[C@H](F)CNC[C@@H]1O[C@H]1N  199 ± 3  -62 ± 3
C#[N+][O-].C/N=C\F>>O/N=C\C/N=C\F  200 ± 2  -139 ± 2
C/N=C\c1ccco1.O>>C/N=C\[C@@H]1OC=C[C@H]1O  284 ± 3  37 ± 3
C=NCCC#N.CCO>>C=NCCC(=N)CCO  404 ± 3  -35 ± 3